Calculated reactions (gas phase, no zero-point energy; closed-shell steps only; ±0.6 kcal/mol)

{
  "reactant": "CC[Si@H](OC)[C@H](C)ON",
  "reactions_kcal_mol": [
    {
      "product": "C=CO[SiH](CC)OC.N",
      "barrier": 40.2,
      "type": "loss of ammonia"
    },
    {
      "product": "C/C=[Si](\\CC)OC.NO",
      "barrier": 79.8
    },
    {
      "product": "C=O.CC[SiH2]C(C)ON",
      "barrier": 80.5,
      "type": "loss of formaldehyde"
    },
    {
      "product": "C/C=[SiH]/OC.CCON",
      "barrier": 91.8
    }
  ]
}